Easiest reactions found, calculated (gas phase, electronic energies; closed-shell steps only; from a machine-learned potential)

reactant: C#C/C(C)=C(\S)CC
product: C=C=C(C)C(=S)CC
barrier: 129 ± 2 kJ/mol
reaction energy: -22 ± 2 kJ/mol

reactant: C#C/C(C)=C(\S)CC
product: C=C=C(C)C1(S)CC1
barrier: 364 ± 2 kJ/mol
reaction energy: 40 ± 2 kJ/mol


reactant: CB1CC=CCN1C
product: C[BH-]1CC=CC=[N+]1C
barrier: 257 ± 2 kJ/mol
reaction energy: 107 ± 2 kJ/mol

reactant: CB1CC=CCN1C
product: C[B-]1=CC=CC[NH+]1C
barrier: 306 ± 2 kJ/mol
reaction energy: 148 ± 2 kJ/mol


reactant: CC1OCSNS1
product: CC([S-])OC[S+]=N
barrier: 199 ± 9 kJ/mol
reaction energy: 192 ± 9 kJ/mol

reactant: CC1OCSNS1
product: CC1OCSS1=N
barrier: 205 ± 9 kJ/mol
reaction energy: 47 ± 2 kJ/mol

reactant: CC1OCSNS1
product: CC1OCS(=N)S1
barrier: 206 ± 9 kJ/mol
reaction energy: 47 ± 2 kJ/mol

reactant: CC1OCSNS1
product: CC1OCS[NH+]1[S-]
barrier: 264 ± 2 kJ/mol
reaction energy: 80 ± 2 kJ/mol

reactant: CC1OCSNS1
product: C=COCSNS
barrier: 266 ± 2 kJ/mol
reaction energy: 90 ± 2 kJ/mol

reactant: CC1OCSNS1
product: C=CSNSCO
barrier: 290 ± 2 kJ/mol
reaction energy: 51 ± 2 kJ/mol

reactant: CC1OCSNS1
product: CC(=S)OCSN
barrier: 291 ± 2 kJ/mol
reaction energy: -37 ± 2 kJ/mol


reactant: CC[C@H]1S[C@@H]1/C(C)=N/O
product: CC/C=C(S)/C(C)=N/O
barrier: 242 ± 9 kJ/mol
reaction energy: 4 ± 3 kJ/mol

reactant: CC[C@H]1S[C@@H]1/C(C)=N/O
product: C/C=C\C(S)/C(C)=N/O
barrier: 255 ± 3 kJ/mol
reaction energy: 32 ± 3 kJ/mol

reactant: CC[C@H]1S[C@@H]1/C(C)=N/O
product: CCC(=S)/C=C(/C)NO
barrier: 265 ± 9 kJ/mol
reaction energy: 13 ± 3 kJ/mol

reactant: CC[C@H]1S[C@@H]1/C(C)=N/O
product: CCC(S)/C=C(\C)N=O
barrier: 282 ± 3 kJ/mol
reaction energy: 74 ± 3 kJ/mol